Calculated start, saddle point and product (gas phase, electronic energies; from a machine-learned potential, ±3 kJ/mol)

CNNC(F)(OC)ON → CN/N=C(/OC)ON.F (loss of hydrogen fluoride)

Start (Å)
C -0.02 -2.28 -0.49
N 0.59 -1.08 -1.03
N -0.29 0.04 -0.96
C -0.02 0.89 0.15
F -0.77 2.01 -0.06
O -0.31 0.33 1.36
C -1.70 0.05 1.55
O 1.31 1.27 0.31
N 1.75 1.89 -0.91
H -0.89 -2.54 -1.09
H -0.33 -2.19 0.56
H 0.70 -3.10 -0.56
H 1.44 -0.87 -0.51
H -0.15 0.59 -1.80
H -1.76 -0.49 2.49
H -2.08 -0.57 0.74
H -2.26 0.97 1.61
H 1.84 2.87 -0.67
H 2.69 1.53 -1.02

Saddle point (Å), 143 kJ/mol above the start
C 0.54 -2.20 -0.98
N 0.45 -0.81 -1.43
N -0.43 -0.09 -0.57
C 0.02 0.28 0.64
F -0.18 2.29 -0.70
O -0.78 0.55 1.61
C -2.20 0.49 1.33
O 1.27 0.38 1.00
N 2.06 0.99 -0.10
H -0.44 -2.66 -1.06
H 0.91 -2.30 0.05
H 1.23 -2.71 -1.64
H 1.36 -0.38 -1.40
H -0.69 0.88 -0.97
H -2.68 0.57 2.30
H -2.44 -0.46 0.85
H -2.46 1.32 0.68
H 1.40 1.75 -0.40
H 2.80 1.40 0.45

Product (Å), +9 kJ/mol from the start
C 0.44 -2.27 -1.47
N 0.93 -1.00 -0.95
N -0.08 -0.37 -0.19
C 0.30 0.50 0.66
F -2.50 -1.08 -1.00
O -0.51 1.25 1.39
C -1.89 1.22 1.02
O 1.61 0.68 0.96
N 1.97 2.06 0.67
H -0.37 -2.07 -2.16
H 0.08 -2.94 -0.69
H 1.25 -2.74 -2.02
H 1.75 -1.12 -0.38
H -1.64 -0.81 -0.70
H -2.38 1.90 1.70
H -2.29 0.22 1.14
H -2.00 1.55 -0.01
H 2.29 2.41 1.57
H 2.79 1.94 0.10

Bond lengths, start to saddle to product (Å; atoms in order): N3–H14 1.01, 1.08, 1.70; C4–F5 1.37, 2.42, 3.62; F5–H14 2.33, 1.53, 0.95


C=C(CC(O)[SiH3])N(N)S → C=C(C)N(N)S.O=C[SiH3]

Start (Å)
C 0.15 -2.14 0.79
C -0.36 -1.20 -0.02
C -0.81 0.13 0.52
C 0.34 1.15 0.60
O 1.38 0.69 1.47
Si -0.24 2.80 1.29
N -0.53 -1.39 -1.41
N -0.41 -0.21 -2.18
S -0.04 -2.84 -2.13
H 0.49 -3.10 0.43
H 0.13 -1.97 1.86
H -1.19 -0.03 1.53
H -1.61 0.53 -0.10
H 0.73 1.31 -0.41
H 1.58 -0.22 1.22
H -1.26 3.36 0.38
H 0.89 3.74 1.39
H -0.84 2.59 2.63
H 0.54 -0.14 -2.55
H -1.03 -0.30 -2.97
H 1.30 -2.74 -1.97

Saddle point (Å), 146 kJ/mol above the start
C 0.18 -1.89 0.93
C -0.55 -1.06 0.01
C -0.94 0.21 0.52
C 0.66 0.98 0.55
O 1.53 0.36 1.32
Si 0.22 2.67 1.26
N -0.55 -1.30 -1.34
N -1.06 -0.28 -2.17
S 0.38 -2.53 -2.05
H 0.54 -2.84 0.54
H -0.34 -2.00 1.88
H -1.23 0.18 1.56
H -1.57 0.82 -0.12
H 0.90 1.01 -0.53
H 1.05 -1.15 1.18
H -0.76 3.36 0.39
H 1.43 3.50 1.37
H -0.38 2.47 2.60
H -0.28 0.21 -2.60
H -1.59 -0.74 -2.91
H 1.59 -1.94 -1.99

Product (Å), +49 kJ/mol from the start
C -0.71 -1.49 1.46
C -0.92 -0.82 0.14
C -1.67 0.29 0.02
C 0.96 1.65 -0.60
O 1.74 0.80 -0.99
Si 0.91 2.18 1.23
N -0.32 -1.44 -0.97
N -0.48 -0.79 -2.21
S 1.01 -2.48 -0.79
H -1.00 -2.54 1.40
H -1.32 -1.00 2.21
H -2.18 0.67 0.90
H -1.86 0.75 -0.93
H 0.27 2.12 -1.33
H 0.33 -1.46 1.77
H -0.36 2.87 1.53
H 2.03 3.12 1.44
H 1.09 0.99 2.08
H 0.39 -0.33 -2.44
H -0.67 -1.50 -2.90
H 1.99 -1.57 -0.63

Changing bonds at start, saddle and product (Å; atoms numbered as listed): C3–C4 1.53, 1.77, 3.02; O5–H15 0.96, 1.59, 3.83; C1–H15 2.44, 1.17, 1.09


CPCS/C(C)=C(/N)F → C=PC.C[C@@H]1S[C@@]1(N)F

Start (Å)
C -0.35 2.74 0.55
P 0.31 2.08 -1.03
C 1.74 1.08 -0.42
S 1.49 -0.10 0.93
C 0.27 -1.16 0.25
C 0.65 -2.04 -0.90
C -0.95 -1.20 0.80
N -2.03 -1.99 0.43
F -1.30 -0.39 1.80
H 0.33 3.51 0.92
H -1.32 3.21 0.35
H -0.47 1.97 1.31
H -0.59 0.99 -1.18
H 2.19 0.58 -1.28
H 2.50 1.78 -0.04
H 1.13 -1.46 -1.69
H -0.22 -2.52 -1.36
H 1.36 -2.81 -0.59
H -2.67 -2.13 1.19
H -1.78 -2.85 -0.02

Saddle point (Å), 190 kJ/mol above the start
C -0.33 2.79 0.17
P 0.59 1.97 -1.21
C 1.96 1.37 -0.32
S 1.44 -0.51 0.77
C -0.05 -0.80 -0.15
C 0.04 -1.80 -1.29
C -0.85 -1.21 0.96
N -1.48 -2.38 1.09
F -1.25 -0.33 1.86
H 0.12 3.75 0.42
H -1.37 2.97 -0.13
H -0.33 2.16 1.06
H -0.33 0.23 -0.60
H 2.79 1.01 -0.90
H 2.26 1.90 0.58
H 0.69 -1.38 -2.05
H -0.94 -1.97 -1.74
H 0.47 -2.74 -0.97
H -1.93 -2.59 1.97
H -1.20 -3.14 0.51

Product (Å), +83 kJ/mol from the start
C 0.02 2.90 -0.07
P 0.85 2.57 -1.68
C 2.08 1.54 -1.25
S 0.82 -0.81 1.49
C -0.32 -0.82 0.05
C -0.09 -1.82 -1.05
C -0.98 -1.17 1.31
N -1.55 -2.43 1.53
F -1.77 -0.22 1.86
H 0.16 3.94 0.20
H -1.06 2.74 -0.17
H 0.40 2.26 0.73
H -0.55 0.19 -0.29
H 2.76 1.19 -2.02
H 2.27 1.20 -0.24
H 0.68 -1.45 -1.72
H -1.01 -1.97 -1.62
H 0.23 -2.78 -0.65
H -1.63 -2.62 2.52
H -1.00 -3.16 1.10

Changing bonds at start, saddle and product (Å; atoms numbered as listed): P2–H13 1.41, 2.06, 3.09; C3–S4 1.82, 2.23, 3.83; S4–C7 2.68, 2.41, 1.85; C5–H13 2.72, 1.16, 1.08